Calculated start, saddle point and product (gas phase, no zero-point energy; machine-learned potential, ±0.6 kcal/mol)

FN1CC1=S → C=NC(F)=S

7
reactant, positions in Å
F -1.214 1.482 -0.019
N -0.213 0.758 0.664
C 0.711 0.037 -0.269
C -0.362 -0.623 0.465
S -1.363 -1.825 0.734
H 0.520 0.133 -1.332
H 1.742 0.071 0.051

7
transition state, 13.0 kcal/mol above the reactant
F -1.078 1.793 0.341
N -0.268 0.515 0.397
C 0.804 0.137 -0.365
C -0.648 -0.680 0.500
S -1.450 -1.997 0.801
H 0.667 -0.005 -1.429
H 1.792 0.273 0.051

7
product, -69.8 kcal/mol relative to the reactant
F -1.812 1.095 0.655
N 0.297 0.448 0.561
C 1.084 0.076 -0.366
C -1.021 0.037 0.524
S -1.597 -1.462 0.435
H 0.742 -0.517 -1.213
H 2.126 0.358 -0.302

Bond lengths, start to saddle to product (Å; atoms in order): F1–N2 1.41, 1.51, 2.21; C3–C4 1.46, 1.88, 2.29; F1–C4 2.32, 2.52, 1.33


C[C@@H](/C=N/O)[C@@H](F)NN → CC(/C=N\N)/C=N/O.F (loss of hydrogen fluoride)

19
reactant, positions in Å
C 1.905 0.684 -0.207
C 0.506 0.326 -0.700
C 0.208 -1.114 -0.420
N -0.352 -1.826 -1.312
O -0.522 -3.141 -0.853
C -0.515 1.300 -0.113
F -1.744 1.059 -0.750
N -0.657 1.278 1.300
N -1.372 0.176 1.847
H 1.974 0.556 0.871
H 2.652 0.053 -0.685
H 2.141 1.724 -0.436
H 0.443 0.458 -1.780
H 0.506 -1.563 0.525
H -0.945 -3.569 -1.601
H -0.222 2.315 -0.387
H -1.122 2.118 1.611
H -0.716 -0.555 2.075
H -2.034 -0.184 1.168

19
transition state, 47.4 kcal/mol above the reactant
C 2.090 0.537 -0.264
C 0.611 0.260 -0.565
C 0.264 -1.167 -0.280
N -0.435 -1.809 -1.128
O -0.634 -3.125 -0.710
C -0.220 1.316 0.082
F -1.949 2.420 -0.801
N -1.036 1.207 1.076
N -1.431 0.053 1.770
H 2.307 0.376 0.792
H 2.716 -0.132 -0.849
H 2.351 1.564 -0.513
H 0.424 0.430 -1.628
H 0.649 -1.671 0.606
H -1.149 -3.499 -1.429
H -0.109 2.328 -0.275
H -1.694 1.990 1.089
H -0.612 -0.476 2.024
H -2.012 -0.508 1.157

19
product, -1.6 kcal/mol relative to the reactant
C 2.171 0.619 -0.138
C 0.795 0.178 -0.656
C 0.544 -1.248 -0.280
N 0.120 -2.052 -1.173
O -0.051 -3.335 -0.637
C -0.230 1.191 -0.203
F -2.874 3.034 1.254
N -1.227 1.108 0.588
N -1.546 -0.082 1.227
H 2.199 0.572 0.950
H 2.948 -0.031 -0.534
H 2.389 1.643 -0.440
H 0.799 0.219 -1.747
H 0.738 -1.594 0.732
H -0.337 -3.844 -1.399
H -0.072 2.188 -0.600
H -2.237 2.383 0.990
H -1.528 -0.881 0.606
H -2.472 0.026 1.614

Changing bonds at start, saddle and product (Å; atoms numbered as listed): C6–F7 1.41, 2.23, 3.54; N8–H17 1.01, 1.02, 1.68; F7–H17 2.66, 1.95, 0.95


CCC(C=O)(NC)P(C)NO → C=C.CN/C(=C\O)P(C)NO (loss of ethylene)

26
reactant, positions in Å
C 1.500 -2.194 0.127
C 1.259 -0.693 0.239
C -0.043 -0.239 -0.448
C 0.142 -0.501 -1.923
O -0.498 -1.255 -2.610
N -1.161 -0.964 0.116
C -2.483 -0.735 -0.458
P -0.342 1.666 -0.361
C 1.320 2.346 -0.029
N -1.041 1.885 1.188
O -0.461 1.117 2.267
H 1.545 -2.516 -0.914
H 2.447 -2.455 0.599
H 0.703 -2.754 0.608
H 1.214 -0.393 1.285
H 2.098 -0.156 -0.206
H 0.976 0.088 -2.363
H -1.173 -0.794 1.112
H -2.532 -1.169 -1.451
H -3.215 -1.235 0.173
H -2.767 0.322 -0.540
H 1.789 1.908 0.849
H 1.209 3.420 0.112
H 1.960 2.182 -0.896
H -2.024 1.644 1.185
H -0.241 1.794 2.912

26
transition state, 55.7 kcal/mol above the reactant
C 1.475 -2.270 0.033
C 1.461 -0.961 0.531
C -0.345 0.113 -0.490
C 0.243 -0.326 -1.667
O 0.193 -1.551 -2.053
N -1.343 -0.682 0.114
C -2.521 -0.950 -0.709
P -0.430 1.930 -0.196
C 1.329 2.398 -0.068
N -0.891 2.077 1.446
O -0.291 1.138 2.367
H 0.754 -2.130 -1.063
H 2.398 -2.611 -0.424
H 0.925 -3.021 0.586
H 0.868 -0.686 1.388
H 2.259 -0.280 0.273
H 0.894 0.366 -2.207
H -1.589 -0.333 1.028
H -2.220 -1.536 -1.574
H -3.231 -1.531 -0.123
H -3.014 -0.036 -1.058
H 1.808 1.920 0.785
H 1.396 3.480 0.031
H 1.847 2.102 -0.979
H -1.892 1.985 1.565
H 0.095 1.711 3.035

26
product, 21.8 kcal/mol relative to the reactant
C 1.308 -3.207 2.030
C 1.335 -1.950 1.590
C -0.285 0.389 -0.921
C 0.790 0.003 -1.627
O 1.016 -1.287 -1.949
N -1.181 -0.672 -0.547
C -2.495 -0.613 -1.188
P -0.718 2.104 -0.520
C 0.879 2.940 -0.799
N -0.747 2.121 1.201
O 0.250 1.311 1.856
H 0.282 -1.764 -1.519
H 1.735 -4.014 1.452
H 0.862 -3.466 2.981
H 0.915 -1.134 2.162
H 1.780 -1.699 0.638
H 1.550 0.676 -1.993
H -1.274 -0.713 0.461
H -2.370 -0.770 -2.258
H -3.117 -1.415 -0.795
H -3.010 0.341 -1.044
H 1.697 2.427 -0.295
H 0.793 3.957 -0.422
H 1.087 2.991 -1.867
H -1.637 1.808 1.563
H 0.733 1.954 2.380

Bond lengths, start to saddle to product (Å; atoms in order): C1–H12 1.09, 1.32, 3.97; C2–C3 1.54, 2.34, 3.80; O5–H12 2.94, 1.28, 0.97